Loss of ethylene, calculated barrier and reaction energy (electronic energies, gas phase; products apart; closed-shell steps only; from a machine-learned potential)

barrier, reaction energy in kcal/mol
CCN=C=C(C)NN>>C=C.CC(C#N)NN  38.6 ± 0.6  -5.1 ± 0.6
C=CC/C(=C\O)C(F)(S)Cl>>C=C.C=C(C=O)C(F)(S)Cl  54.4 ± 2.1  19.9 ± 0.7
C=C1CC(=O)C1(C)CC>>C=C.CC1=C(C)C(=O)C1  56.4 ± 0.4  20.6 ± 0.4
C/C=C(\CCC)NC>>C=C.C=C(CC)NC  59.2 ± 0.6  25.1 ± 0.6
CC/C=C(\Br)CCC>>C=C.C=C(Br)CCC  59.8 ± 0.6  28.0 ± 0.6
CCB(C)NC>>C=C.CBNC  62.9 ± 0.4  31.8 ± 0.4
CC[C@]1(Br)N=C[C@H]1F>>C=C.FC1CN=C1Br  63.4 ± 0.6  27.1 ± 0.6
CCOC(CBr)SC>>C=C.CSC(O)CBr  70.0 ± 0.6  17.0 ± 0.6
CCC(F)(Cl)C(=O)F>>C=C.O/C(F)=C(/F)Cl  74.5 ± 0.6  57.5 ± 0.6
CCSC(Cl)P(C)Cl>>C=C.CP(Cl)C(S)Cl  76.7 ± 0.6  26.5 ± 0.6
CCN(SC)C(Br)C#N>>C=C.CSNC(Br)C#N  80.0 ± 0.6  23.6 ± 0.6
C/C=C(\CCC)NC>>C/C=C(\C)NC.C=C  84.5 ± 2.1  25.5 ± 0.6